Isomers, calculated energies in kJ/mol (gas phase, electronic energies; best shapes found; ±3 kJ/mol)

isomer,energy
C=Cc1coc(N)c1F,0
N=C1OC2CCC2=C1F,71
NC1=C(F)C2=CCC2O1,154
N[C@@H]1O[C@H]2C=CC2=C1F,188

isomer,energy
C/C=C1/CCSCO1,0
C/C=C(/CC)OC=S,23
C=C/C(=C/C)OCS,76
[CH2-][S+]1CCC(=O)C1C,133

isomer,energy
O=C=C=C1SC1=C=O,0
O=C1C([S-])=C=C1C#[O+],91
O=C=C1C(=O)C2=C1S2,172

isomer,energy
C=NC(C)(CN)/C(C)=N\O,0
C[C@@]12CNN(O)[C@]1(C)CN2,52
C=C(CN)C(C)(CN)N=O,60
C[C@@]1(N=O)CN[C@]1(C)CN,72